Calculated relative energies of isomers, kJ/mol (gas phase, electronic energies; best shapes found; ±3 kJ/mol)

CC(=O)CC1COCB(O)O1  0
CC(=O)C/C=C/OCB(O)O  19
C[C@H]1C=C[C@H](OCB(O)O)O1  27
C/C(O)=C\C=C\OCB(O)O  47

CNC(=O)CCl  0
CNCC(=O)Cl  59
CN/C=C(/O)Cl  130

N#CC(ON)=C1C=C1  0
N#C[C@]1(ON)C2=C[C@H]21  116
N#C[C@]12O[NH2+][C@@H]3[C-]1[C@@H]32  133

CC(=O)OC#N  0
O=C=NC1CO1  59
N#COCC=O  99
N#COC1CO1  170
C=CON=C=O  221

OC(F)=C=NCCC1NS1  0
N=C(S)CCN(O)C#CF  160
ON(C#CF)CC/C=N/S  216
ON(C#CF)CC/C=[NH+]/[S-]  244
ON(C#CF)CCC1NS1  245

CCC(=O)OP(=O)(O)O  0
CCC(=O)OP(=O)([O-])[OH2+]  130
CCC(=O)[OH+]P(=O)([O-])O  138